Substituent effects on [R]N(C(=C)C)C(=O)O (loss of carbon dioxide), calculated (electronic energies, gas phase; lowest routes found)

R = methoxycarbonyl: C=C(C)N(C(=O)O)C(=O)OC → C=C(C)NC(=O)OC.O=C=O

barrier, kcal/mol
C=C(C)N(C(=O)O)c1ccc(OC)cc1 → C=C(C)Nc1ccc(OC)cc1.O=C=O: 40.0 ± 1.1
C=C(C)N(C(=O)O)N(C)C → C=C(C)NN(C)C.O=C=O: 42.9 ± 0.7
C=C(C)N(C(=O)O)C(=O)OC → C=C(C)NC(=O)OC.O=C=O: 43.1 ± 0.8
C=CN(C(=C)C)C(=O)O → C=CNC(=C)C.O=C=O: 45.0 ± 0.6
C=C(C)NC(=O)O → C=C(C)N.O=C=O: 45.8 ± 0.5